Calculated relative energies of isomers, kJ/mol (gas phase, electronic energies; best shapes found)

N#Cc1ccc(C2=CC(=O)OC2([O-])F)cc1 < N#Cc1ccc(C2=CC([O-])(F)OC2=O)cc1 < N#Cc1ccc(C2(F)C=C([O-])OC2=O)cc1
0, 7 ± 5, 20 ± 5

CO/C=C(\N=C1CC1)O[SiH3] < COCC(=O)N([SiH3])C1=CC1 < C=C[C]N([SiH3])C(=O)COC < CO/C=C(/O)N([SiH3])C1=CC1
0, 4 ± 3, 53 ± 3, 104 ± 3

CNC(=O)SCO < CNC(=S)OCO < C/N=C(/S)OCO
0, 30 ± 2, 116 ± 2

CCCC#CCCN=C=O < C=C/N=C(\O)C#CCCC < CCCC#CC(=O)N1CC1 < CCCC1=C2C(=O)N2CC1 < CC1CC1=C=C(O)N1CC1
0, 95 ± 3, 124 ± 3, 142 ± 3, 273 ± 3

O=C1C[C@@H]2CC[C@H](C1)C2 < CCC1CC=CC(=O)C1 < CCC1C=CC=C(O)C1 < C=CCC(=O)C/C=C/C < CC[C@]12CC[C@H]1C(=O)C2
0, 43 ± 2, 89 ± 2, 148 ± 2, 170 ± 2

C/C=C/C(S)=C\C=C\C=S < CC(C=C=S)C/C=C/C=S < C[C@H]1C=C(S)[C@H]1/C=C/C=S < CC1/C=C(/S)S/C=C\C=C\1 < CC(C=C=S)/C=C/CC=S < CC(C=C=S)/C=C\CC=S
0, 44 ± 3, 58 ± 3, 65 ± 3, 70 ± 3, 72 ± 3

CC(C)[Si]1(C)NO1 < CC(C)[SiH]1ON1C < CC(C)[SiH](C)N=O < CC(C)/[Si](C)=N/O < CC(C)/[Si](C)=N\O < C/[SiH]=[N+](/[O-])C(C)C
0, 69 ± 9, 144 ± 9, 150 ± 9, 151 ± 9, 181 ± 9

CC(=O)CC1CC=CC(=O)C1 < C[C@]1(O)C[C@H]2C=C[C@@H]1C(=O)C2 < CC(=O)CC1C=C(O)C=CC1 < C/C=C\C(=O)C/C=C/C(C)=O < CC(=O)CC(C)/C=C\C=C=O < C=C(O)/C=C\C/C=C/C(C)=O < C[C@]12C[C@H]3CC(=C[C@H](C3)O1)O2
0, 7 ± 2, 50 ± 2, 91 ± 2, 103 ± 2, 134 ± 2, 244 ± 2

CSC1CC=CC(=O)C1 < CSC1C=CC=C(O)C1 < CSC1C=C(O)C=CC1 < C=C(C/C=C\C=O)SC < C=C(CCC=C=O)SC < CSC1CC=C=C(O)C1
0, 43 ± 3, 51 ± 3, 109 ± 3, 110 ± 3, 215 ± 3

CC(C)=[N+]=C(C)C=O < CC(C)(C)C#[N+]C=O < CC(C)(C)[N+]#CC=O < COC=C=[N+]=C(C)C < C[N+]1=C=COC1(C)C
0, 47 ± 2, 76 ± 2, 132 ± 2, 196 ± 2